Calculated reaction energies (electronic energies, gas phase; reactants and products apart; closed-shell steps only; from a machine-learned potential)

**C1CSSCS1.CNCP(C)O**
- CNCP(O)CCCSSCS: energy change -0.12 ± 0.04 eV


**C#CC1C=CC1=C=C**
- C#C/C=C/C=C=C=C: energy change -0.34 ± 0.02 eV


**CCO[C@@]12[C@H]([C@H]1C)[C@@H]2F**
- C/C=C(/C=C\F)OCC: energy change -1.33 ± 0.03 eV
- C=C[C@@]1(OCC)C[C@@H]1F: energy change -0.71 ± 0.03 eV


**CCOCC(F)(Cl)OC#N**
- CCO/C=C(\F)Cl.N=C=O: energy change -0.14 ± 0.03 eV
- CCO/C=C(\F)Cl.N#CO: energy change +0.93 ± 0.03 eV
- CCOCC(F)(Cl)N=C=O: energy change -1.16 ± 0.03 eV
- CCO/C=C(/F)OC#N.Cl: energy change +1.15 ± 0.03 eV
- C=C.N#COC(F)(Cl)CO: energy change +0.77 ± 0.03 eV
- CCOCC(=O)Cl.N#CF: energy change +0.47 ± 0.03 eV
- CC/N=C1\OCC(F)(Cl)O1: energy change -1.08 ± 0.03 eV
- CC.N#COC(F)(Cl)C=O: energy change +0.55 ± 0.03 eV


**FCC(F)=C=S.NBC1=CC1**
- NBC1(S/C=C(/F)CF)C=C1: energy change -1.29 ± 0.03 eV
- FC/C(F)=C/SNBC1=CC1: energy change -0.79 ± 0.03 eV


**O=C[C@@]1(Br)C[C@@H](O)NO1**
- O=NC(O)C/C(Br)=C\O: energy change +0.97 ± 0.03 eV
- NOC(Br)(C=O)CC=O: energy change +0.44 ± 0.03 eV
- O[C@@H]1O[C@@H]2C[C@@]1(Br)ON2: energy change +0.18 ± 0.03 eV
- O[C@H]1O[C@@H]2C[C@@]1(Br)ON2: energy change +0.19 ± 0.03 eV
- O.O=CC1(Br)CC=NO1: energy change +0.18 ± 0.03 eV


**CCC1=C(N)CCC1N**
- CCC1=C(N)CC=C1.N: energy change +0.59 ± 0.03 eV
- CC[C@@H]1C(=N)CC[C@@H]1N: energy change -0.04 ± 0.03 eV
- CC[C@@H]1[C@]2(N)CC[C@]12N: energy change +1.47 ± 0.03 eV
- CC[C@@]12N[C@@H]1CC[C@H]2N: energy change +0.65 ± 0.03 eV
- CC/C(N)=C(\C=N)CC: energy change +0.36 ± 0.03 eV
- CCC(=C=N)C(N)CC: energy change +1.09 ± 0.03 eV


**CO/C=C/N1OC1O**
- COC1C=N1.O=CO: energy change -0.80 ± 0.02 eV
- COC/C=N\C(=O)O: energy change -2.73 ± 0.02 eV
- COC=C=NC(O)O: energy change -1.13 ± 0.02 eV